Easiest reactions found, calculated (gas phase, electronic energies; reactants and products apart; closed-shell steps only)

Reactions of C=C(C)[C@@H](S)O[C@@H](C)P

| product | barrier (kJ/mol) | reaction energy (kJ/mol) | kind |
|---|---|---|---|
| C=C(C)C=S.CC(O)P | 160 ± 3 | 47 ± 3 |  |
| CC(=O)P.CC(C)=CS | 186 ± 3 | 1 ± 3 |  |
| C=C(C)C(O)S.CC=P | 220 ± 3 | 58 ± 3 |  |
| C[C@@H](P)O[C@@H]1SC1(C)C | 222 ± 3 | -26 ± 3 |  |
| C[C@@H]1O[C@H](S)[C@@H](C)CP1 | 239 ± 3 | -93 ± 3 |  |
| C=C(C)C(O)S.C=CP | 287 ± 3 | 69 ± 3 |  |
| C[C@@H]1O[C@H](S)C(C)(C)P1 | 293 ± 3 | -92 ± 3 |  |
| C=CC.CC(P)OC=S | 334 ± 3 | 72 ± 3 | loss of propene |

Reactions of CC(=O)C(=N)C(N)S

| product | barrier (kJ/mol) | reaction energy (kJ/mol) | kind |
|---|---|---|---|
| CC(=O)C(=N)C([NH3+])[S-] | 116 ± 2 | 58 ± 2 | [1,3] hydrogen shift |
| CC(O)=C=N.NC=S | 208 ± 2 | 150 ± 2 |  |
| CC(=O)C(=N)C=N.S | 212 ± 2 | 69 ± 2 | loss of hydrogen sulfide |
| CC(O)=C=N.N=CS | 244 ± 2 | 196 ± 2 |  |
| C=C(O)C(=N)C(N)S | 301 ± 2 | 48 ± 2 | [1,3] hydrogen shift |

Reactions of CNC(S)CO.N=Cc1conc1S

| product | barrier (kJ/mol) | reaction energy (kJ/mol) | kind |
|---|---|---|---|
| CN[C@@H](CO)S[C@]1(S)NOC=C1C=N | 187 ± 4 | 35 ± 4 | addition |

Reactions of C=C(C=C=O)/C(C)=N\C

| product | barrier (kJ/mol) | reaction energy (kJ/mol) | kind |
|---|---|---|---|
| C=[N+]=C(C)C(=C)/C=C/[O-] | 241 ± 9 | 178 ± 9 | [1,6] hydrogen shift |
| C/N=C1/CC1(C)C=C=O | 293 ± 9 | 91 ± 3 |  |